Calculated reaction path (electronic energies, gas phase; ±3 kJ/mol)

CO/N=C1/COCC1C → C[OH+][N-]C1=C(C)COC1 ([1,4] hydrogen shift)

Start (Å)
C -1.6 2.7 -1.1
O -1.1 1.4 -0.7
N 0.2 1.5 -0.2
C 0.6 0.3 0.0
C 2.1 0.2 0.5
O 2.4 -1.1 0.1
C 1.2 -1.9 0.2
C 0.1 -1.1 -0.2
C -1.2 -1.3 0.6
H -0.9 3.1 -1.9
H -1.5 3.3 -0.2
H -2.6 2.6 -1.4
H 2.7 0.9 0.1
H 2.1 0.2 1.6
H 1.4 -2.8 -0.4
H 1.1 -2.2 1.3
H -0.1 -1.2 -1.3
H -2.0 -0.7 0.3
H -1.5 -2.4 0.5
H -1.0 -1.1 1.7

Saddle point (Å), 275 kJ/mol above the start
C -1.4 2.1 -1.7
O -1.2 1.2 -0.5
N 0.1 1.6 0.1
C 0.6 0.4 0.4
C 2.1 0.3 0.7
O 2.4 -1.0 0.2
C 1.3 -1.8 0.3
C 0.1 -0.8 0.2
C -1.2 -1.3 0.8
H -0.6 2.0 -2.3
H -1.5 3.1 -1.3
H -2.3 1.8 -2.2
H 2.7 1.1 0.2
H 2.3 0.4 1.8
H 1.3 -2.5 -0.5
H 1.2 -2.3 1.2
H -0.9 0.2 -0.8
H -2.0 -0.5 0.9
H -1.7 -2.1 0.2
H -1.0 -1.8 1.8

Product (Å), 267 kJ/mol from the start
C -1.6 2.3 -1.4
O -1.3 1.3 -0.5
N 0.2 1.6 0.0
C 0.7 0.3 0.3
C 2.2 0.3 0.5
O 2.6 -1.1 0.5
C 1.4 -1.9 0.6
C 0.2 -1.0 0.4
C -1.2 -1.5 0.5
H -0.9 2.4 -2.1
H -1.6 3.2 -0.8
H -2.6 2.2 -1.8
H 2.7 0.9 -0.2
H 2.4 0.7 1.5
H 1.5 -2.7 -0.1
H 1.3 -2.3 1.6
H -1.2 0.4 -1.0
H -1.9 -0.7 0.7
H -1.5 -2.1 -0.4
H -1.2 -2.2 1.3

Changing bonds at start, saddle and product (Å; atoms numbered as listed): C8-H17 1.09, 1.76, 2.37; O2-H17 2.78, 1.06, 0.98


CN1SC(C)(O)C=C1F → C/C(O)=C\C(F)=[N+](\C)[S-] (ring opening)

Start (Å)
C 1.9 -0.8 1.7
N 0.8 0.1 1.4
S -0.7 -0.7 1.1
C -1.0 -0.1 -0.6
C -2.4 0.4 -0.8
O -0.9 -1.2 -1.6
C 0.1 0.9 -0.8
C 1.0 0.9 0.2
F 2.1 1.6 0.3
H 2.1 -1.5 0.9
H 1.7 -1.3 2.6
H 2.8 -0.2 1.9
H -2.5 0.7 -1.8
H -3.1 -0.4 -0.6
H -2.6 1.2 -0.1
H 0.0 -1.5 -1.6
H 0.2 1.6 -1.6

Saddle point (Å), 95 kJ/mol above the start
C 1.7 -0.6 2.2
N 0.8 -0.3 1.1
S -0.5 -1.4 0.9
C -0.9 -0.0 -1.2
C -2.3 0.3 -0.6
O -1.1 -0.6 -2.4
C 0.3 0.6 -1.0
C 1.0 0.6 0.2
F 2.0 1.4 0.4
H 1.7 -1.6 2.4
H 1.4 0.0 3.1
H 2.7 -0.3 1.9
H -2.7 1.1 -1.3
H -2.9 -0.5 -0.5
H -2.1 0.8 0.3
H -0.3 -0.9 -2.8
H 0.8 1.1 -1.9

Product (Å), 49 kJ/mol from the start
C 1.4 -0.3 2.4
N 0.7 -0.6 1.1
S -0.4 -1.8 1.2
C -0.9 0.2 -1.5
C -2.0 0.4 -0.6
O -1.3 0.1 -2.8
C 0.5 0.1 -1.2
C 1.0 0.1 0.1
F 2.1 1.0 0.2
H 1.5 -1.3 2.9
H 0.8 0.3 3.0
H 2.4 0.1 2.2
H -2.6 1.1 -1.0
H -2.5 -0.6 -0.5
H -1.6 0.7 0.4
H -0.5 -0.1 -3.4
H 1.2 0.1 -2.0

Changing bonds at start, saddle and product (Å; atoms numbered as listed): S3-C4 1.86, 2.56, 3.39